Loss of ketene, calculated barrier and reaction energy (gas phase, no zero-point energy; products apart; closed-shell steps only; machine-learned potential, ±0.6 kcal/mol)

barrier, reaction energy in kcal/mol
- COC(C)(NC(C)=O)OC → C=C=O.COC(C)(N)OC: 76, 39
- COC(CCCO)(NC(C)=O)OC → C=C=O.COC(N)(CCCO)OC: 79, 41
- COCC(CC(C)=O)(OC)OC → C=C=O.COCC(C)(OC)OC: 94, 28
- COC(COC(C)=O)(OC)OC → C=C=O.COC(CO)(OC)OC: 81, 38
- COC(C#N)(CC=O)OC → C=C=O.COC(=C=N)OC: 83, 56
- COC(CC=O)(OC)c1ccco1 → C=C=O.COC(OC)=C1CC=CO1: 76, 41
- C#COOC(S)C=C → C=C=O.C=CC(=O)S: 6, -99
- COC(CF)(COC(C)=O)OC → C=C=O.COC(CO)(CF)OC: 77, 42
- COC(CC(C)=O)OC → C=C=O.COC(C)OC: 90, 27
- COC(CC(C)=O)(OC)C1CO1 → C=C=O.COC(C)(OC)C1CO1: 95, 25